Easiest reactions found, calculated (electronic energies, gas phase; reactants and products apart; from a machine-learned potential)

product, barrier, reaction energy (kcal/mol)

From CC1CC1=O.CCNC=N
CCN(C=N)[C@@]1(O)C[C@H]1C	25 ± 1	-27 ± 1
CC(C)C(=O)CCNC=N	62 ± 1	-51 ± 1


From OC1=NNC1
C=C(O)N=N	35 ± 1	-9 ± 1
O=C1CNN1	53 ± 1	-13 ± 1
OC1[CH-][NH+]=N1	58 ± 1	36 ± 1
CNN=C=O	80 ± 1	-16 ± 1


From CCB(N)OCF
C=O.CCB(N)F	43 ± 1	8 ± 1
CCBN.O=CF	67 ± 1	40 ± 1
C=C.NBOCF	67 ± 1	33 ± 1
F.NB1CCCO1	87 ± 1	0 ± 1
C=C.CF.NB=O	101 ± 1	46 ± 1


From COC(=C=C(C)C)OC(O)=S
COC(=O)C=C(C)C.O=C=S	18 ± 1	-55 ± 1
COC(=C=C(C)C)OC(=O)S	30 ± 1	-6 ± 1
COC#CC(C)(C)SC(=O)O	30 ± 1	-5 ± 1
C=O.CC(C)C#COC(O)=S	59 ± 1	27 ± 1


From C=C(S)C(O)(O)C(=C)OC
C=C(S)C(=O)C(=C)OC.O	45 ± 1	9 ± 1
COC1CCC(=S)C1(O)O	59 ± 2	-20 ± 1
C=C(OC)C(O)(O)C(C)=S	65 ± 1	-5 ± 1
C=C(S)[C@@]1(O)C[C@]1(O)OC	71 ± 1	12 ± 1
C#CS.COC(C)=C(O)O	74 ± 1	42 ± 1
C=C(OC)C(=O)O.C=CS	74 ± 1	1 ± 1
C#COC.CC(S)=C(O)O	78 ± 1	43 ± 1


From CC1(N)NC=C1F
C/C(N)=C(/F)C=N	18 ± 1	-25 ± 1
CC1([NH3+])[N-]C=C1F	56 ± 1	48 ± 1


From C=C1OC(Br)CC1=C=S
Br.C=c1occc1=C=S	42 ± 1	16 ± 1
C=C=C(CC=O)C(=S)Br	54 ± 1	13 ± 1
C=C(Br)C(=C=S)CC=O	65 ± 1	6 ± 1
C=C1OCC(Br)C1=C=S	67 ± 1	3 ± 1
C=C1OC(Br)C=C1C=S	78 ± 1	-5 ± 1


From BC(O)=C=C1CN1
[BH2-]=C(O)C#C[NH+]=C	34 ± 2	13 ± 2
BC(=O)C#CCN	42 ± 2	-20 ± 1
[BH2-]1O/C1=C/C1=[NH+]C1	45 ± 1	-21 ± 1
[OH2+][BH2-]C#CC1=NC1	54 ± 1	-11 ± 1